Computed reactions, easiest found (electronic energies, gas phase; reactants and products apart; closed-shell steps only; from a machine-learned potential)

reactant: C[BH2-]/[O+]=C(\CCC)OO
product: CBOC(CCC)OO
reaction energy: -128 ± 3 kJ/mol
barrier: 66 ± 3 kJ/mol

* * *

reactant: CC1=COC(O[SiH3])C1
product: C/C(=C/O[SiH3])CC=O
reaction energy: +32 ± 2 kJ/mol
barrier: 139 ± 2 kJ/mol

reactant: CC1=COC(O[SiH3])C1
product: CC([SiH3])(C=O)CC=O
reaction energy: +92 ± 2 kJ/mol
barrier: 173 ± 3 kJ/mol

reactant: CC1=COC(O[SiH3])C1
product: C[C@]12CO[C@H](C1)O[SiH2]2
reaction energy: -47 ± 2 kJ/mol
barrier: 227 ± 3 kJ/mol

reactant: CC1=COC(O[SiH3])C1
product: Cc1ccoc1.O[SiH3]
reaction energy: +18 ± 2 kJ/mol
barrier: 235 ± 2 kJ/mol

reactant: CC1=COC(O[SiH3])C1
product: C[C@]1(C=O)C[C@@H]1O[SiH3]
reaction energy: +60 ± 2 kJ/mol
barrier: 241 ± 2 kJ/mol

reactant: CC1=COC(O[SiH3])C1
product: C[C@H]1C[C@@H]2O[SiH2][C@H]1O2
reaction energy: -44 ± 2 kJ/mol
barrier: 246 ± 3 kJ/mol

reactant: CC1=COC(O[SiH3])C1
product: C/C(C=O)=C/CO[SiH3]
reaction energy: +44 ± 2 kJ/mol
barrier: 296 ± 2 kJ/mol

* * *

reactant: COC1(C)C=CC(=O)S1
product: C=O.CC1=CCC(=O)S1
reaction energy: +50 ± 3 kJ/mol
barrier: 209 ± 3 kJ/mol

reactant: COC1(C)C=CC(=O)S1
product: CO/C(C)=C/C1SC1=O
reaction energy: +108 ± 3 kJ/mol
barrier: 211 ± 3 kJ/mol

reactant: COC1(C)C=CC(=O)S1
product: COC(C=C=O)C(C)=S
reaction energy: +136 ± 3 kJ/mol
barrier: 228 ± 3 kJ/mol

reactant: COC1(C)C=CC(=O)S1
product: COC(=S)C(C)C=C=O
reaction energy: +76 ± 3 kJ/mol
barrier: 254 ± 3 kJ/mol

* * *

reactant: N#CC/C(N)=N/O
product: N#C/C=C(\N)NO
reaction energy: +46 ± 2 kJ/mol
barrier: 237 ± 2 kJ/mol

reactant: N#CC/C(N)=N/O
product: N#CCC(=N)NO
reaction energy: +48 ± 2 kJ/mol
barrier: 309 ± 2 kJ/mol

reactant: N#CC/C(N)=N/O
product: N=C1CC(N)=[N+]1[O-]
reaction energy: +123 ± 2 kJ/mol
barrier: 319 ± 2 kJ/mol

reactant: N#CC/C(N)=N/O
product: N/C(=N\O)C1C=N1
reaction energy: +172 ± 2 kJ/mol
barrier: 336 ± 9 kJ/mol

reactant: N#CC/C(N)=N/O
product: C=C=N.N=C=NO
reaction energy: +273 ± 2 kJ/mol
barrier: 345 ± 2 kJ/mol

* * *

reactant: C=C=C=C(C)C(Br)CCl
product: C/C(C#CCBr)=C/CCl
reaction energy: -32 ± 3 kJ/mol
barrier: 204 ± 3 kJ/mol

reactant: C=C=C=C(C)C(Br)CCl
product: CC#C/C(C)=C(/Br)CCl
reaction energy: -44 ± 3 kJ/mol
barrier: 264 ± 3 kJ/mol

reactant: C=C=C=C(C)C(Br)CCl
product: C=C(C#CC)C(Br)CCl
reaction energy: -41 ± 3 kJ/mol
barrier: 269 ± 3 kJ/mol

reactant: C=C=C=C(C)C(Br)CCl
product: C=C=C=C(C)C(=C)Br.Cl
reaction energy: +71 ± 3 kJ/mol
barrier: 275 ± 3 kJ/mol

reactant: C=C=C=C(C)C(Br)CCl
product: CC#C[C@]1(C)[C@H](Cl)[C@H]1Br
reaction energy: +10 ± 3 kJ/mol
barrier: 302 ± 3 kJ/mol

reactant: C=C=C=C(C)C(Br)CCl
product: CC#C[C@]1(C)[C@@H](Br)[C@H]1Cl
reaction energy: +14 ± 3 kJ/mol
barrier: 308 ± 3 kJ/mol

* * *

reactant: CC1ON=C1CF
product: CC=O.N#CCF
reaction energy: -141 ± 2 kJ/mol
barrier: 164 ± 9 kJ/mol

* * *

reactant: CCC1(S)CP1.FCC=C=S
product: CC[C@]1(S)CP1[C@@H](C=S)CF
reaction energy: -118 ± 3 kJ/mol
barrier: 114 ± 3 kJ/mol

reactant: CCC1(S)CP1.FCC=C=S
product: CCC1(SC(=S)CCF)CP1
reaction energy: -148 ± 3 kJ/mol
barrier: 164 ± 3 kJ/mol

* * *

reactant: CC(C)=C=C=C=NCl
product: CC(C)=C=C(Cl)C#N
reaction energy: -210 ± 2 kJ/mol
barrier: 64 ± 9 kJ/mol

reactant: CC(C)=C=C=C=NCl
product: CC(C)=C=C1N=C1Cl
reaction energy: -11 ± 2 kJ/mol
barrier: 96 ± 9 kJ/mol

reactant: CC(C)=C=C=C=NCl
product: C=C(C)C#C/C=N\Cl
reaction energy: -67 ± 2 kJ/mol
barrier: 235 ± 2 kJ/mol

reactant: CC(C)=C=C=C=NCl
product: CC1=C(C#CNCl)C1
reaction energy: +121 ± 2 kJ/mol
barrier: 362 ± 2 kJ/mol

reactant: CC(C)=C=C=C=NCl
product: CC1(C)C2=C=C2N1Cl
reaction energy: +319 ± 2 kJ/mol
barrier: 376 ± 3 kJ/mol

* * *

reactant: O=C1CC=C(Cl)CO1
product: C=CC(=C)Cl.O=C=O
reaction energy: -14 ± 2 kJ/mol
barrier: 194 ± 3 kJ/mol

reactant: O=C1CC=C(Cl)CO1
product: O=C=C/C=C(/Cl)CO
reaction energy: +114 ± 2 kJ/mol
barrier: 306 ± 2 kJ/mol

reactant: O=C1CC=C(Cl)CO1
product: O=CC/C=C(/Cl)C=O
reaction energy: +86 ± 2 kJ/mol
barrier: 317 ± 2 kJ/mol

reactant: O=C1CC=C(Cl)CO1
product: O[C@]12C[C@H]1C(Cl)=CO2
reaction energy: +138 ± 2 kJ/mol
barrier: 352 ± 2 kJ/mol

* * *

reactant: C=C(C)NCSC#CO
product: C=NC(=C)C.OC=C=S
reaction energy: +45 ± 3 kJ/mol
barrier: 142 ± 3 kJ/mol

reactant: C=C(C)NCSC#CO
product: C=C(C)NC[S+]=C=C[O-]
reaction energy: +43 ± 3 kJ/mol
barrier: 245 ± 3 kJ/mol

reactant: C=C(C)NCSC#CO
product: CC(C)=NCSC#CO
reaction energy: -7 ± 3 kJ/mol
barrier: 273 ± 3 kJ/mol

* * *

reactant: CCO/C(=C\CS)C(C)C
product: C=C.CC(C)C(=O)CCS
reaction energy: +23 ± 3 kJ/mol
barrier: 194 ± 3 kJ/mol

* * *

reactant: CCOC1CN(O)C1
product: C=COCC.C=NO
reaction energy: +23 ± 2 kJ/mol
barrier: 250 ± 9 kJ/mol

reactant: CCOC1CN(O)C1
product: CCOC1C=NC1.O
reaction energy: -74 ± 2 kJ/mol
barrier: 261 ± 2 kJ/mol

reactant: CCOC1CN(O)C1
product: C=C(CNO)OCC
reaction energy: -40 ± 2 kJ/mol
barrier: 280 ± 9 kJ/mol

reactant: CCOC1CN(O)C1
product: CCOC(C)CN=O
reaction energy: -12 ± 2 kJ/mol
barrier: 399 ± 2 kJ/mol